Loss of ethanol, calculated (gas phase, no zero-point energy; products apart; closed-shell steps only)

reaction energy, barrier in kcal/mol
CCOC(N)(C=N)NC>>CCO.CNC(=N)C=N  2.5 ± 0.7  35.7 ± 0.6
CCOC(C)(Cl)CCCCl>>C=C(Cl)CCCCl.CCO  22.2 ± 0.7  75.2 ± 0.7
CCOC(C)/C(C)=C\O>>C/C=C(/C)C=O.CCO  10.8 ± 0.4  34.5 ± 0.4
C=C(OCC)C(C)C>>C#CC(C)C.CCO  34.9 ± 0.3  81.4 ± 0.3
CCOC(C)/C(CC)=C(/N)O>>C/C=C(\CC)C(N)=O.CCO  -7.0 ± 0.8  20.7 ± 0.8
CCO[C@H](CC)[C@H](N)CC>>C/C=C/C(N)CC.CCO  16.0 ± 0.7  67.5 ± 0.7